Reactions found by calculation (gas phase, no zero-point energy; products apart; machine-learned potential)

C/C(=[C:3](/Br)C(S)/[CH:2]=[CH:1]/C)[SH:4] → CC([C@@:3]1(Br)[C@@H](S)[C@@H:2]1[CH2:1]C)=[S:4] (rearrangement): broken S4–H5; formed C1–H5, C2–C3; ΔE = 3.9 ± 0.7 kcal/mol, barrier 52.7 ± 0.7 kcal/mol

C/C=[CH:1]/[CH:2](/C(Br)=C(\C)S)[SH:3] → C/C(S)=C(/Br)[CH:2]=[S:3].CC=[CH2:1] (loss of propene): broken C1–C2, S3–H4; formed C1–H4; ΔE = 19.0 ± 0.7 kcal/mol, barrier 54.5 ± 2.1 kcal/mol

C/[CH:1]=[CH:2]/C(S)/[C:3](Br)=C(/S)[CH3:4] → C[C@@H:1]1[CH2:2][C@H](S)[C@:3]1(Br)C(S)=[CH2:4] (rearrangement): broken C4–H5; formed C1–C3, C2–H5; ΔE = 5.3 ± 0.7 kcal/mol, barrier 59.7 ± 2.1 kcal/mol

C/C=C/C([SH:1])/[C:2](Br)=[C:3](\C)S → C/C=C/[C@@H]1[S:1][C@:2]1(Br)[C@H:3](C)S (rearrangement): broken S1–H4; formed S1–C2, C3–H4; ΔE = -3.8 ± 0.7 kcal/mol, barrier 62.4 ± 2.1 kcal/mol

C/[C:4](S)=[C:3](/Br)C(S)/[CH:2]=C/[CH3:1] → C[C@@H:4](S)[C@@:3]1(Br)[C@@H](S)[C@@H:2]1C=[CH2:1] (rearrangement): broken C1–H5; formed C2–C3, C4–H5; ΔE = 7.7 ± 0.7 kcal/mol, barrier 70.8 ± 0.7 kcal/mol

C/C=C/C(S)/C(Br)=[C:1](\[CH3:2])[SH:3] → C/C=C/C(S)C(Br)=[C:1]=[S:3].[CH4:2] (loss of methane): broken C1–C2, S3–H4; formed C2–H4; ΔE = 25.7 ± 0.7 kcal/mol, barrier 99.7 ± 0.7 kcal/mol